Easiest reactions found, calculated (electronic energies, gas phase; from a machine-learned potential)

From NC1=CC1(N)C=S

| product | barrier (kcal/mol) | reaction energy (kcal/mol) |
|---|---|---|
| N/C(C=C=[NH2+])=C\[S-] | 8 ± 1 | -7 ± 1 |
| C=C(N)C(N)=C=S | 32 ± 2 | -23 ± 1 |

From C=C(C)C=C=C(C)O

| product | barrier (kcal/mol) | reaction energy (kcal/mol) |
|---|---|---|
| CC1=C/C(=C(/C)O)C1 | 39 ± 1 | -5 ± 1 |
| CC(=O)C1=CC1(C)C | 45 ± 1 | 11 ± 1 |
| C=C(C)/C=C\C(=C)O | 64 ± 1 | -11 ± 1 |
| CC/C(C)=C\C#CO | 88 ± 1 | 12 ± 1 |